Computed reactions, easiest found (gas phase, no zero-point energy; ±3 kJ/mol)

Start: CCC1=NC(Cl)=C(N)C1

| product | barrier (kJ/mol) | reaction energy (kJ/mol) |
|---|---|---|
| CCC1C=C(N)C(Cl)=N1 | 131 | -9 |
| CCC1=CC(N)C(Cl)=N1 | 149 | 22 |
| C/C=C1/CC(N)C(Cl)=N1 | 298 | 12 |
| CCC1CC(=N)C(Cl)=N1 | 358 | -4 |